Calculated reactions, lowest barriers found (gas phase, electronic energies; products apart; closed-shell steps only; ±2 kJ/mol)

**C=CNC(C)NN**
  C/C=N/N.CC=N   reaction energy 28 kJ/mol; barrier 182 kJ/mol
  C[C@@H]1NN[C@@H](C)N1   reaction energy -63 kJ/mol; barrier 223 kJ/mol
  C[C@@H]1NN[C@H](C)N1   reaction energy -63 kJ/mol; barrier 225 kJ/mol
  C/C=N/N.C=CN   reaction energy 40 kJ/mol; barrier 253 kJ/mol
  C/C=N/C(C)NN   reaction energy -25 kJ/mol; barrier 270 kJ/mol  ([1,3] hydrogen shift)
  C=C/N=C/C.NN   reaction energy 74 kJ/mol; barrier 349 kJ/mol
  C.C=CN/C=N\N   reaction energy 48 kJ/mol; barrier 350 kJ/mol  (loss of methane)